Loss of carbon dioxide, calculated (gas phase, no zero-point energy; products apart; closed-shell steps only; from a machine-learned potential, ±0.4 kcal/mol)

(reaction energy; kcal/mol)
CC=C=CCC(=O)O | C=C/C=C/C.O=C=O | -19.6
CC(=O)CC=C=CCC(=O)O | C=C/C=C/CC(C)=O.O=C=O | -19.4
CCC=C=CCC(=O)O | C=C/C=C/CC.O=C=O | -19.1
O=COC(=O)CF | O=C=O.O=CCF | -10.0
C=C=CCCC(=O)O | C=CC1CC1.O=C=O | -8.9
CC(=O)OCC=C=CC(=O)O | C=C=CCOC(C)=O.O=C=O | -3.9
O=C(O)C=C=CCCC(=O)O | C=C=CCCC(=O)O.O=C=O | -3.1
CC=C=CCC(=O)O | CC=C=CC.O=C=O | -5.8
O=C(O)CC=C=CC[SiH3] | CC=C=CC[SiH3].O=C=O | -5.8
C=C=CCCC(=O)O | C=C=CCC.O=C=O | -4.6